Isomers by computed energy, kcal/mol (gas phase, no zero-point energy; best shapes found; from a machine-learned potential, ±0.7 kcal/mol)

CCC(=O)OCN  0.0
CC(=O)COCN  22.9
CC(C=O)OCN  26.9
C=CC(O)OCN  32.7
C[C@H]1O[C@@H]1OCN  40.6

---

C=C1C[C@H]2C[C@H](CN2)C1=O  0.0
C=C(C)C(=O)C1CC=NC1  7.0
C[C@]12C[C@H]3C[C@H](CN31)C2=O  7.3
C=NC1CCC(=O)C(=C)C1  10.8
C=C1C[C@H]2C[C@]1(C=O)CN2  12.2
C=C1CC=NCC(C)C1=O  12.5

---

CSCC1(O)COCN1SO  0.0
CSCC1(O)COCSN1O  29.7
CSCC(=O)COCSNO  36.6
CSCC(O)(COCS)N=O  43.0
CS/C=C(/O)COCSNO  45.2

---

O[C@@H](S)N1CO[C@H](Cl)S1  0.0
ON1CO[C@H](Cl)S[C@@H]1S  25.8
ON(C=S)COC(S)Cl  27.5
O[NH+]1COC(Cl)SC1[S-]  41.0
O=NCOC(Cl)SCS  49.1

---

FC1CSC/C1=C/Cl  0.0
C=C(C(C)=S)C(F)Cl  9.4
C/C(F)=C1/CSC1Cl  11.0
CC1(F)SC/C1=C/Cl  11.3

---

CN[C@H]1CN(C)[C@@](N)(O)C1  0.0
CN/C=C/C(N)(O)N(C)C  18.6
CNC[C@H]1N[C@@]1(O)N(C)C  33.7
CN/C=[C-]/C(N)(O)[NH+](C)C  72.0